Calculated start, saddle point and product (electronic energies, gas phase; ±4 kJ/mol)

C=C/C=C(/C(=O)C#N)c1cccs1 → N#CC(=O)C1=C2SC=CC2CC=C1 (ring closure (ring of 6))

Start (Å)
O 2.8 1.2 -1.8
C 2.3 0.6 -0.9
C 0.8 0.6 -0.7
C 0.0 1.4 -1.5
C -1.4 1.6 -1.5
C -2.3 0.7 -1.0
C 3.1 -0.1 0.1
N 3.7 -0.7 0.8
C 0.3 -0.2 0.5
C 0.2 -1.6 0.5
C -0.4 -2.0 1.8
C -0.7 -0.9 2.6
S -0.3 0.6 1.9
H 0.6 1.9 -2.2
H -1.7 2.4 -2.1
H -2.1 -0.2 -0.5
H -3.4 1.0 -1.2
H 0.5 -2.2 -0.2
H -0.5 -3.0 2.0
H -1.1 -1.0 3.6

Saddle point (Å), 129 kJ/mol above the start
O 2.7 2.0 -1.3
C 2.3 1.3 -0.5
C 1.0 0.6 -0.6
C 0.2 0.9 -1.7
C -1.1 0.6 -1.8
C -1.8 -0.5 -1.2
C 3.1 1.1 0.7
N 3.8 0.9 1.6
C 0.5 -0.1 0.5
C -0.5 -1.2 0.3
C -1.1 -1.5 1.6
C -0.7 -0.7 2.6
S 0.5 0.4 2.2
H 0.6 1.7 -2.3
H -1.8 1.4 -2.2
H -1.5 -1.5 -1.7
H -2.8 -0.4 -1.0
H -0.2 -1.9 -0.4
H -1.9 -2.3 1.7
H -1.0 -0.8 3.6

Product (Å), -34 kJ/mol from the start
O 2.5 2.4 -1.2
C 2.1 1.7 -0.3
C 0.9 0.8 -0.5
C 0.3 0.8 -1.8
C -0.9 0.2 -2.0
C -1.6 -0.4 -0.9
C 2.8 1.8 1.0
N 3.3 1.8 2.0
C 0.4 -0.0 0.5
C -0.6 -1.0 0.1
C -1.2 -1.6 1.4
C -0.5 -1.2 2.5
S 0.8 -0.1 2.2
H 0.8 1.2 -2.6
H -1.4 0.3 -3.0
H -2.3 -1.2 -1.2
H -2.3 0.3 -0.3
H -0.1 -1.8 -0.4
H -2.0 -2.3 1.4
H -0.7 -1.6 3.5

Bond lengths, start to saddle to product (Å; atoms in order): C6–C10 3.74, 2.13, 1.52